Computed reactions, easiest found (gas phase, no zero-point energy; from a machine-learned potential)

# C#C/C=N\N
→ C=C=CN=N: ΔE 6 ± 1 kcal/mol; barrier 40 ± 1 kcal/mol
# C[C@]12CC[C@@]1(N=O)S2
→ CC1=[S+]/C(=N/[O-])CC1: ΔE 1 ± 1 kcal/mol; barrier 29 ± 2 kcal/mol
→ C=C1CC/C(=N\O)S1: ΔE -37 ± 1 kcal/mol; barrier 41 ± 1 kcal/mol
→ CC1=C(SN=O)CC1: ΔE -2 ± 1 kcal/mol; barrier 41 ± 2 kcal/mol
→ C=C1CCC1(S)N=O: ΔE 5 ± 1 kcal/mol; barrier 58 ± 1 kcal/mol
→ CC1=CCC1(S)N=O: ΔE 5 ± 1 kcal/mol; barrier 62 ± 1 kcal/mol